Isomers by computed energy, kJ/mol (gas phase, no zero-point energy; best shapes found)

CC(=O)/C=C(\C)N < CC(=N)CC(C)=O < C=C(N)CC(C)=O < C=C(O)CC(C)=N < C=C(N)CC(=C)O < CC1(O)CC(=N)C1 < C=C1CC(C)(O)N1
0, 9 ± 2, 21 ± 2, 48 ± 2, 67 ± 2, 87 ± 2, 88 ± 2

CC[C@H](Br)[C@](C)(O)OP < CCC(P)(Br)C(C)(O)O < CCC(=[PH2]Br)C(C)(O)O
0, 26 ± 3, 82 ± 3

O=C1COC(F)C(=O)S1 < O=C1COC(F)C(=S)O1 < O=C1OC(=S)COC1F < O=CC(=O)SC(=O)CF < O=C1SC(O)=COC1F < O=C=COC(F)C(=O)S < O=C=COC(F)C(O)=S < O=C=C(F)OCC(=O)S
0, 28 ± 3, 34 ± 3, 54 ± 3, 65 ± 3, 144 ± 3, 161 ± 3, 193 ± 3

O=C(Cl)CNOC(Cl)CF < OC1(CF)ONCC1(Cl)Cl < O[C@]1(Cl)CNO[C@]1(Cl)CF
0, 4 ± 3, 9 ± 3

C[C@@H](NC=O)[C@@](N)(O)NO < C[C@H]1N[C@H](O)O[C@@]1(N)NO < C[C@@H](/N=C/O)[C@@](N)(O)NO < C[C-]1N[C@H](O)O[C@@]1([NH3+])NO
0, 41 ± 3, 50 ± 3, 327 ± 3

C=C/C(=N\O)C(C)(C)N < C/C=C(\N=O)C(C)(C)N < C=CC1(NO)NC1(C)C
0, 56 ± 3, 95 ± 3

CC(C)=CB/C(Cl)=C/O < B/C(=C(\Cl)C=O)C(C)C < B/C(=C(/Cl)C=O)C(C)C < CC(C)[C@H]1[BH2-][C@]1(Cl)C#[O+] < CC(C)[C@H]1B[C@]1(Cl)C=O
0, 83 ± 3, 85 ± 3, 108 ± 3, 117 ± 3

C#CC(=C)C(=O)CO < C#CC1(C)OCC1=O < CC1=C=CC(=O)CO1 < CC1=C=COCC1=O < C#CC1(C)OC=C1O
0, 55 ± 1, 63 ± 1, 71 ± 1, 135 ± 1

CC(=O)C/C(=N\[SiH3])NN < C=C(C)O/C(=N\[SiH3])NN < C=C(C)O/C(=N\N)N[SiH3]
0, 52 ± 3, 56 ± 3

COC(=O)CC(=O)CO < CO[C@H]1O[C@H]1C(=O)CO < COC1C=C(CO)OO1
0, 175 ± 2, 363 ± 2